Computed activation energies (gas phase, no zero-point energy; ±0.6 kcal/mol)

C[C@H:1](C=[O:2])[C@@H:3](C)[NH:4][SiH3]>>C/[CH:1]=C/[OH:2].C/[CH:3]=[N:4]\[SiH3]
broken C1–C3, N4–H5; formed O2–H5
activation energy 47.5 kcal/mol

C[C@H]([CH:1]=[O:2])[C@@H:3](C)[NH:4][SiH3]>>CC([CH2:1][OH:2])/[C:3](C)=[N:4]/[SiH3]
broken C3–H5, N4–H6; formed C1–H5, O2–H6
activation energy 54.5 kcal/mol

C[C@@H](N[SiH3])[C@H:1](C)C=[O:2]>>CC(N[SiH3])/[C:1](C)=C\[OH:2]
broken C1–H3; formed O2–H3
activation energy 73.1 kcal/mol

C[C@H](C=O)[C@@H:1]([CH3:2])[NH:3][SiH3]>>CC(C=O)[CH:1]=[CH2:2].[SiH3][NH2:3]
broken C1–N3, C2–H4; formed N3–H4
activation energy 77.8 kcal/mol

C[C@@H](N[SiH3])[C@H:2]([CH3:1])[CH:3]=O>>CC(N[SiH3])[CH:2]=[CH2:1].O=[CH2:3]
broken C1–H4, C2–C3; formed C3–H4
activation energy 82.7 kcal/mol

C[C@@H](N[SiH3:3])[C@H:1](C)[CH:2]=O>>CC(N[SiH2:3][CH:2]=O)[CH2:1]C
broken C1–C2, Si3–H4; formed C1–H4, C2–Si3
activation energy 84.9 kcal/mol